Calculated relative energies of isomers, kcal/mol (gas phase, electronic energies; best shapes found; from a machine-learned potential, ±0.4 kcal/mol)

isomer,energy
OC1C=NCC1,0.0
C/C=N/C=C/O,10.7
C=C/N=C/CO,14.0
C=CN/C=C/O,20.0
O[C@H]1C[C@@H]2N[C@H]12,35.5